Easiest reactions found, calculated (electronic energies, gas phase; reactants and products apart; closed-shell steps only; from a machine-learned potential)

{
 "reactant": "C1NOC2ON12.Cl[C@]12C[C@@]1(Cl)C2",
 "reactions_kj_mol": [
  {
   "product": "C=C(Cl)C/C(Cl)=N/CNOC=O",
   "barrier": 127,
   "reaction_energy": -427,
   "error": 10
  }
 ]
}

{
 "reactant": "C/C(S)=C/C(O)CCl",
 "reactions_kj_mol": [
  {
   "product": "CC(=S)/C=C/CCl.O",
   "barrier": 124,
   "reaction_energy": 39,
   "error": 2,
   "type": "loss of water"
  },
  {
   "product": "C=C(O)/C=C(/C)S.Cl",
   "barrier": 270,
   "reaction_energy": 55,
   "error": 2,
   "type": "loss of hydrogen chloride"
  },
  {
   "product": "C/C(S)=C/C=C/Cl.O",
   "barrier": 309,
   "reaction_energy": 46,
   "error": 2,
   "type": "loss of water"
  },
  {
   "product": "C[C@@H](S)[C@H]1O[C@@H]1CCl",
   "barrier": 322,
   "reaction_energy": 55,
   "error": 2
  }
 ]
}

{
 "reactant": "C[C@@H](Cl)[C@]1(C#N)C[C@H]1F",
 "reactions_kj_mol": [
  {
   "product": "C/C=C(/C#N)CC(F)Cl",
   "barrier": 246,
   "reaction_energy": -53,
   "error": 3
  },
  {
   "product": "C=C[C@]1(C#N)C[C@H]1F.Cl",
   "barrier": 254,
   "reaction_energy": 86,
   "error": 3,
   "type": "loss of hydrogen chloride"
  },
  {
   "product": "C[C@@H](Cl)C1=C=NC[C@H]1F",
   "barrier": 317,
   "reaction_energy": 239,
   "error": 9,
   "type": "[1,3] shift of a group"
  },
  {
   "product": "C=CCl.N=C=C1CC1F",
   "barrier": 338,
   "reaction_energy": 261,
   "error": 3
  }
 ]
}

{
 "reactant": "C[C@@H]1NC(=O)[C@](C)(F)[C@@H]1C",
 "reactions_kj_mol": [
  {
   "product": "C[C@@H]1N=C(O)[C@](C)(F)[C@@H]1C",
   "barrier": 222,
   "reaction_energy": 49,
   "error": 3,
   "type": "[1,3] hydrogen shift"
  },
  {
   "product": "C=C1C(=O)N[C@@H](C)[C@H]1C.F",
   "barrier": 242,
   "reaction_energy": 59,
   "error": 3,
   "type": "loss of hydrogen fluoride"
  },
  {
   "product": "C=C[C@@H](C)[C@@](C)(F)C(=N)O",
   "barrier": 317,
   "reaction_energy": 109,
   "error": 3
  },
  {
   "product": "C=C[C@@H](C)[C@@](C)(F)C(N)=O",
   "barrier": 354,
   "reaction_energy": 53,
   "error": 3
  }
 ]
}

{
 "reactant": "C=N[C@@]1(N)C[C@H]1C=O",
 "reactions_kj_mol": [
  {
   "product": "NC1=NCOC=CC1",
   "barrier": 74,
   "reaction_energy": -95,
   "error": 3,
   "type": "[3,3] sigmatropic shift"
  },
  {
   "product": "NC1=NCC(C=O)C1",
   "barrier": 78,
   "reaction_energy": -166,
   "error": 2,
   "type": "[1,3] shift of a group"
  },
  {
   "product": "NC1=NCCC1C=O",
   "barrier": 158,
   "reaction_energy": -163,
   "error": 2,
   "type": "[1,3] shift of a group"
  },
  {
   "product": "C=NC(=N)C/C=C/O",
   "barrier": 199,
   "reaction_energy": -27,
   "error": 2
  }
 ]
}

{
 "reactant": "CC=C=C=CS",
 "reactions_kj_mol": [
  {
   "product": "CCC#CC=S",
   "barrier": 188,
   "reaction_energy": -36,
   "error": 2,
   "type": "[1,5] hydrogen shift"
  },
  {
   "product": "CC=C=CC=S",
   "barrier": 198,
   "reaction_energy": -50,
   "error": 2,
   "type": "[1,3] hydrogen shift"
  },
  {
   "product": "C/C=C/C1=CS1",
   "barrier": 220,
   "reaction_energy": 33,
   "error": 9
  },
  {
   "product": "C=CC#CCS",
   "barrier": 275,
   "reaction_energy": -22,
   "error": 2,
   "type": "[1,5] hydrogen shift"
  }
 ]
}